Easiest reactions found, calculated (gas phase, no zero-point energy; reactants and products apart; closed-shell steps only; from a machine-learned potential)

C[C@@]12CCC[C@]1(N)CP2
→ C=P.CC1=C(N)CCC1: reaction energy +26.0 ± 0.7 kcal/mol, activation energy 58.8 ± 0.6 kcal/mol
→ CC1CCCC(=N)CP1: reaction energy -3.5 ± 0.6 kcal/mol, activation energy 82.6 ± 0.6 kcal/mol
→ CCCC1(N)CP=C1C: reaction energy +12.4 ± 0.6 kcal/mol, activation energy 84.2 ± 0.6 kcal/mol
→ C=C1CCCC(N)CP1: reaction energy +6.1 ± 0.6 kcal/mol, activation energy 90.1 ± 0.6 kcal/mol
→ CCCC1(C)PCC1=N: reaction energy +9.1 ± 0.6 kcal/mol, activation energy 93.1 ± 0.6 kcal/mol
CC1CC(=O)C(=O)N1
→ CC1CC(=O)C(O)=N1: reaction energy +7.8 ± 0.6 kcal/mol, activation energy 51.9 ± 0.6 kcal/mol
→ C=CNC(=O)C(=C)O: reaction energy +17.9 ± 0.6 kcal/mol, activation energy 75.5 ± 0.6 kcal/mol
→ C=C(C)NC(=O)C=O: reaction energy +15.3 ± 0.6 kcal/mol, activation energy 76.8 ± 0.6 kcal/mol
→ CC(C=C=O)NC=O: reaction energy +19.8 ± 0.6 kcal/mol, activation energy 79.1 ± 0.6 kcal/mol
→ C=C(O)C(=O)/N=C\C: reaction energy +23.8 ± 0.6 kcal/mol, activation energy 80.4 ± 0.6 kcal/mol
→ C=CCC(=O)C(N)=O: reaction energy +9.9 ± 0.6 kcal/mol, activation energy 83.3 ± 0.6 kcal/mol
→ CC1=[NH+]C([O-])=C(O)C1: reaction energy +40.0 ± 0.6 kcal/mol, activation energy 91.3 ± 0.6 kcal/mol
→ CC(CC=O)N=C=O: reaction energy +10.1 ± 0.6 kcal/mol, activation energy 93.7 ± 0.6 kcal/mol
C[C@@H]1CN=C[C@H](C)C1
→ C=CC.C=N/C=C/C: reaction energy +44.5 ± 0.6 kcal/mol, activation energy 66.0 ± 0.6 kcal/mol
→ C.CC1C=NC=CC1: reaction energy +19.1 ± 0.6 kcal/mol, activation energy 80.7 ± 0.6 kcal/mol
→ C[C@@H]1C[C@H]2CN[C@@H]1C2: reaction energy -0.1 ± 0.6 kcal/mol, activation energy 81.3 ± 2.1 kcal/mol
OC1=C(N=S)OCC1
→ O=C1CCO/C1=N/S: reaction energy -18.2 ± 0.6 kcal/mol, activation energy 0.4 ± 0.6 kcal/mol
B1CCO1.CC(=O)C(=O)S
→ CC(S)(C=O)OB1CCO1: reaction energy -39.0 ± 0.7 kcal/mol, activation energy 19.8 ± 0.7 kcal/mol
→ CC1(C(=O)S)CCOBO1: reaction energy -67.6 ± 0.7 kcal/mol, activation energy 22.4 ± 0.8 kcal/mol
→ B1CCO1.CC=O.O=C=S: reaction energy -4.3 ± 0.7 kcal/mol, activation energy 62.9 ± 0.7 kcal/mol
→ C[C@@]1([C@@H]2BOC2)O[C@@]1(O)S: reaction energy +11.6 ± 0.7 kcal/mol, activation energy 67.0 ± 0.8 kcal/mol
C/C=C(\O)[SiH3].N=CC(=S)Cl
→ C[C@@H](C(=O)[SiH3])[C@H](N)C(=S)Cl: reaction energy -26.4 ± 0.7 kcal/mol, activation energy 14.9 ± 0.7 kcal/mol
→ C[C@@H](S[C@@H](Cl)C=N)C(=O)[SiH3]: reaction energy -22.1 ± 0.7 kcal/mol, activation energy 17.4 ± 0.7 kcal/mol
→ C[C@@H]1NC=C(Cl)S[C@@]1(O)[SiH3]: reaction energy -31.6 ± 0.7 kcal/mol, activation energy 17.7 ± 0.7 kcal/mol
→ C/C=C(\O)[SiH2]N/C=C(\S)Cl: reaction energy -42.1 ± 0.7 kcal/mol, activation energy 19.4 ± 0.7 kcal/mol
→ C/C=C(/[SiH3])OC(S)(Cl)C=N: reaction energy -6.6 ± 0.7 kcal/mol, activation energy 33.3 ± 0.7 kcal/mol
CCC1(N)NO1
→ CC/C(N)=[NH+]/[O-]: reaction energy -8.8 ± 0.4 kcal/mol, activation energy 32.6 ± 0.4 kcal/mol
→ CC/C(N)=[NH+]\[O-]: reaction energy -1.2 ± 0.4 kcal/mol, activation energy 33.3 ± 0.4 kcal/mol
→ CCC(=[NH2+])O[NH-]: reaction energy +19.5 ± 0.5 kcal/mol, activation energy 43.3 ± 0.5 kcal/mol
→ C/C=C(/N)NO: reaction energy +0.8 ± 0.4 kcal/mol, activation energy 51.7 ± 0.4 kcal/mol
→ CC/C(N)=N\O: reaction energy -16.6 ± 0.4 kcal/mol, activation energy 55.6 ± 0.5 kcal/mol
→ CCC(=N)NO: reaction energy -10.4 ± 0.4 kcal/mol, activation energy 60.7 ± 0.4 kcal/mol
CS(=O)(=O)[C@@H]1CC[C@@H](c2ccccc2)C1
→ C=CC(CC=S(C)(=O)O)c1ccccc1: reaction energy +65.6 ± 1.1 kcal/mol, activation energy 99.7 ± 1.1 kcal/mol
CCC(C)N(C)C(C)C
→ CCCN(C)C(C)CC: reaction energy -0.3 ± 0.6 kcal/mol, activation energy 112.4 ± 0.8 kcal/mol
CCN1C=C[C@@H]2CO[C@@H]21
→ C=O.CCn1cccc1: reaction energy -9.2 ± 0.6 kcal/mol, activation energy 32.1 ± 0.6 kcal/mol
→ C1=N[C@H]2OC[C@H]2C1.C=C: reaction energy +19.4 ± 0.7 kcal/mol, activation energy 64.5 ± 0.6 kcal/mol
→ CC/N=C/CC1=COC1: reaction energy +19.2 ± 0.6 kcal/mol, activation energy 80.5 ± 0.6 kcal/mol
FC[C@@H]1CC[C@@H](Br)C1
→ Br.FCC1CC=CC1: reaction energy +20.9 ± 0.6 kcal/mol, activation energy 49.9 ± 0.6 kcal/mol
→ FC[C@@H]1CCC[C@H]1Br: reaction energy +1.3 ± 0.6 kcal/mol, activation energy 63.0 ± 0.6 kcal/mol
→ C=C1CCC(Br)C1.F: reaction energy +12.1 ± 0.6 kcal/mol, activation energy 64.5 ± 0.6 kcal/mol
→ F[C@@H]1CCC[C@@H](Br)C1: reaction energy -8.1 ± 0.6 kcal/mol, activation energy 83.7 ± 0.6 kcal/mol
→ Br[C@H]1C[C@H]2C[C@@H]1C2.F: reaction energy +22.6 ± 0.6 kcal/mol, activation energy 93.7 ± 0.6 kcal/mol
→ BrC1CC=CC1.CF: reaction energy +26.5 ± 0.6 kcal/mol, activation energy 94.6 ± 2.1 kcal/mol
CBC1=CCN1.COC(C)C#N
→ CBC1=NC[C@@H]1C(=N)[C@H](C)OC: reaction energy -11.4 ± 0.8 kcal/mol, activation energy 27.7 ± 0.9 kcal/mol
→ CB[C@@]1(C(=N)[C@@H](C)OC)C=CN1: reaction energy -6.1 ± 0.9 kcal/mol, activation energy 40.6 ± 0.8 kcal/mol
→ CB[C@@H]1NC[C@H]1N=C=C(C)OC: reaction energy +11.3 ± 0.8 kcal/mol, activation energy 40.7 ± 0.8 kcal/mol